Isomers, calculated energies in kcal/mol (gas phase, electronic energies; best shapes found; from a machine-learned potential, ±0.5 kcal/mol)

CC1=NS[SiH2]C1N < N[C@@H]1[SiH2]SN2C[C@H]12 < CN1S[SiH2][C@H]2N[C@H]21 < N=CC1CN1S[SiH3]
0.0, 24.8, 29.4, 42.9